[3+2] cycloaddition: 15 computed examples (gas phase, no zero-point energy; relative to separate molecules; closed-shell steps only; ±0.8 kcal/mol)

reaction energy in kcal/mol
C=C(C)c1ccccn1.O=[O+][O-] | CC1(c2ccccn2)COOO1 | -57
C=[N+](C)[O-].N#Cc1ccccn1 | CN1CN=C(c2ccccn2)O1 | -25
NCc1ccccn1.O=[O+][O-] | NCC1=C[C@@H]2OOO[C@@H]2C=N1 | -22
O=Cc1ccccn1.O=[O+][O-] | O=C[C@@]12N=CC=C[C@@H]1OOO2 | -20
Brc1ccccn1.O=[O+][O-] | BrC1=C[C@@H]2OOO[C@@H]2C=N1 | -19
C#[N+][O-].N#CCc1ccccn1 | c1ccc(Cc2ncno2)nc1 | -53
CS(=O)c1ccccn1.O=[O+][O-] | CS(=O)C12N=CC=CC1OOO2 | -23
O=[O+][O-].c1ccc(-c2ccco2)nc1 | C1=C[C@@H]2OOO[C@]2(c2ccco2)N=C1 | -18
C=[N+](C)[O-].c1ccc(-c2cccs2)nc1 | CN1CN2C(c3cccs3)=CC=CC2O1 | +3
NC(=O)c1ccccn1.[N-]=[N+]=N | NC(=O)[C@@]12N=CC=C[C@@H]1NN=N2 | +11
NC(=O)c1ccccn1.[N-]=[N+]=N | NC(=O)[C@@]12N=CC=C[C@@H]1N=NN2 | +8
Cc1ccccn1.[N-]=[N+]=N | CC1=C[C@@H]2NN=N[C@@H]2C=N1 | +9
Cc1ccccn1.[N-]=[N+]=N | C[C@@]12N=CC=C[C@@H]1NN=N2 | +8
FCc1ccccn1.O=[N+]([O-])O | ON1O[C@H]2C=C(CF)N=C[C@H]2O1 | +25
NC(=O)c1ccccn1.[N-]=[N+]=N | NC1(c2ccccn2)N=NNO1 | +37